Isomers by computed energy, kcal/mol (electronic energies, gas phase; best shapes found)

isomer,energy
C/C=C(\C=N)CC(=N)C(C)=O,0
CC(=O)C1=[NH+]C(C)/C(=C/[NH-])C1,29 ± 2
C=C(C=N)C(C)OC(C)=C=N,40 ± 1

---

isomer,energy
C=C/N=C/C=C1/CB[SiH2]O1,0
C=C/N=C\C=C1\CB[SiH2]O1,4 ± 1
C=C/N=C\C1[SiH2]BCC1=O,18 ± 1
C=CO/C(=C\C#N)CB[SiH3],32 ± 1
C=CN=C=CC(=O)CB[SiH3],41 ± 1
[SiH3]BCC1=CC2=NC2CO1,64 ± 1

---

isomer,energy
CC(CCl)CC#N,0
CC(C)C(Cl)C#N,5 ± 1
C[C@@H]1CC(=N)[C@@H]1Cl,22 ± 1
C=CC(Cl)C(=C)N,23 ± 1
CC1CC(N)=C1Cl,24 ± 1

---

isomer,energy
CC1=N[C@@]2(C)CC[C@@H]1N2,0
CC(=N)C1CCC(C)=N1,1 ± 1
C=C1N=C(C)CCC1N,6 ± 1
C/C=N/C1(C)CCC=N1,8 ± 1
CC1=NC2(C)CC[C-]1[NH2+]2,54 ± 1
CC1=N[C@@]2(C)C[CH-][C@@H]1[NH2+]2,66 ± 1